Calculated relative energies of isomers, kcal/mol (gas phase, electronic energies; best shapes found; from a machine-learned potential, ±0.5 kcal/mol)

C[Si]1(N)CCCN1 < C[Si]1(CN)CCN1 < CC/N=[Si](/C)CN < [CH2-][Si]1(CN)CC[NH2+]1
0, 43, 70, 83

O=C(Cl)CCC=C=C=S < S=C=CC1CC=C(Cl)O1 < SC#CC1CC=C(Cl)O1
0, 4, 18

C/C=C/CCN < CC/C=C\CN < NCCC1CC1
0, 3, 8

C/N=C/C/N=C/F < C/N=C/[C@@H]1N[C@@H]1F < C/N=C/[CH-]/[NH+]=C/F
0, 13, 27